Loss of ethanol, calculated barrier (gas phase, electronic energies; closed-shell steps only; from a machine-learned potential, ±0.6 kcal/mol)

(barrier; kcal/mol)
CCO[C@H](O)[C@@H](CC)CN | CCC(C=O)CN.CCO | 48.5
CCO[C@]1(C)N[C@@H]1O | CC(=N)C=O.CCO | 39.2
CCOC(C)([SiH3])Br | C=C([SiH3])Br.CCO | 70.9
CCSCO | C=S.CCO | 75.2
CCO[C@]1(C)N[C@@H]1O | CC1=NC1O.CCO | 62.1
CCN1COCC1(C)O | CC1=NCOC1.CCO | 90.3